Computed reactions, easiest found (gas phase, electronic energies; reactants and products apart; from a machine-learned potential, ±0.6 kcal/mol)

{"reactant": "CN(CN)C(=S)CO", "reactions_kcal_mol": [{"product": "C/N=C(/S)CO.C=N", "barrier": 42.5, "reaction_energy": 37.9}, {"product": "CN(CN)/C(S)=C\\O", "barrier": 57.5, "reaction_energy": 16.0, "type": "[1,3] hydrogen shift"}, {"product": "C=N.CNC(=S)CO", "barrier": 69.2, "reaction_energy": 19.0}, {"product": "C=O.CN(C=S)CN", "barrier": 89.2, "reaction_energy": 22.1, "type": "loss of formaldehyde"}]}
{"reactant": "C=[N+]=C=C(C)[O-].NCCNCN", "reactions_kcal_mol": [{"product": "CN=C=C(C)O.N=CCNCN", "barrier": 34.3, "reaction_energy": -4.6}]}